Computed reactions and barriers (electronic energies, gas phase; products apart; closed-shell steps only; ±0.6 kcal/mol)

reactant: C/C([S:3]/[CH:2]=[CH:1]/C)=[C:4](/C)O
product: CC(=[S:3])[CH:4](C)O.C[C:1]#[CH:2]
bonds: broken C1-H5, C2-S3; formed C4-H5
reaction energy: 34.5 kcal/mol
barrier: 63.4 kcal/mol

reactant: C/C=C/S/[C:1](=C(\C)[OH:3])[CH3:2]
product: C/C=C/[S+]=[C:1]=C(C)[O-:3].[CH4:2]
bonds: broken C1-C2, O3-H4; formed C2-H4
reaction energy: 50.2 kcal/mol
barrier: 77.6 kcal/mol

reactant: C/C=C/S/C(C)=[C:1](\[CH3:2])[OH:3]
product: C/C=C/SC(C)=[C:1]=[O:3].[CH4:2]
bonds: broken C1-C2, O3-H4; formed C2-H4
reaction energy: 16.7 kcal/mol
barrier: 90.2 kcal/mol